[1,4] shift of a group, calculated barrier (gas phase, electronic energies; closed-shell steps only; from a machine-learned potential)

(barrier; kcal/mol)
C[BH2-]N=[N+]=CN(C)C>>B/N=N/C(C)N(C)C  22 ± 1
S=CC1=C2OCC(O2)S1>>[O-]C1=C(C=S)[S+]2CC2O1  21 ± 2
CCN1CSCC(C)C1=S>>C=[N+](CC)[C-]1SSCC1C  68 ± 2
N=C([O-])CC1CC1>>O=C1C[CH-]CCN1  69 ± 2